Easiest reactions found, calculated (gas phase, electronic energies; reactants and products apart; from a machine-learned potential)

reactant: C=CO.NC(=O)CS(=O)(=O)Cl
product: CC(O)O/C(N)=C/S(=O)(=O)Cl
barrier: 135 ± 3 kJ/mol
reaction energy: -32 ± 3 kJ/mol

reactant: C=CO.NC(=O)CS(=O)(=O)Cl
product: CC(O)OS(=O)(Cl)=CC(N)=O
barrier: 153 ± 3 kJ/mol
reaction energy: 52 ± 3 kJ/mol

reactant: C=CO.NC(=O)CS(=O)(=O)Cl
product: NC(=O)C=S(=O)(Cl)OCCO
barrier: 265 ± 3 kJ/mol
reaction energy: 116 ± 3 kJ/mol

reactant: C#N.O=C(O)CS(=O)(=O)Cl
product: N=COC(=O)CS(=O)(=O)Cl
barrier: 92 ± 3 kJ/mol
reaction energy: -9 ± 3 kJ/mol

reactant: C#N.O=C(O)CS(=O)(=O)Cl
product: N=COS(=O)(Cl)=CC(=O)O
barrier: 199 ± 3 kJ/mol
reaction energy: 141 ± 3 kJ/mol

reactant: CC1C=CC(=S)N1
product: CC1C=CC(S)=N1
barrier: 175 ± 2 kJ/mol
reaction energy: 44 ± 2 kJ/mol

reactant: CC1C=CC(=S)N1
product: CC1=[NH+]C([S-])=CC1
barrier: 182 ± 2 kJ/mol
reaction energy: 105 ± 2 kJ/mol

reactant: CC1C=CC(=S)N1
product: C/C=C/C1SC1=N
barrier: 276 ± 3 kJ/mol
reaction energy: 140 ± 2 kJ/mol

reactant: CC1C=CC(=S)N1
product: Cc1ccc(S)[nH]1
barrier: 302 ± 2 kJ/mol
reaction energy: -8 ± 2 kJ/mol

reactant: CC1C=CC(=S)N1
product: C=C/C=C\C(=N)S
barrier: 316 ± 2 kJ/mol
reaction energy: 120 ± 2 kJ/mol

reactant: CC1C=CC(=S)N1
product: C=C/C=C\C(N)=S
barrier: 361 ± 2 kJ/mol
reaction energy: 73 ± 2 kJ/mol

reactant: CC1C=CC(=S)N1
product: S=C1C[C@H]2C[C@H]2N1
barrier: 376 ± 2 kJ/mol
reaction energy: 55 ± 2 kJ/mol

reactant: CC(=O)N(C)CF
product: C=NC.CC(=O)F
barrier: 219 ± 2 kJ/mol
reaction energy: 91 ± 2 kJ/mol

reactant: CC(=O)N(C)CF
product: C=C(O)N(C)CF
barrier: 281 ± 2 kJ/mol
reaction energy: 95 ± 2 kJ/mol

reactant: CC(=O)N(C)CF
product: CO/C(C)=N/CF
barrier: 303 ± 2 kJ/mol
reaction energy: 78 ± 2 kJ/mol

reactant: CC(=O)N(C)CF
product: C=C=O.CNCF
barrier: 316 ± 2 kJ/mol
reaction energy: 162 ± 2 kJ/mol

reactant: CC(=O)N(C)CF
product: C/N=C(\C)OCF
barrier: 318 ± 2 kJ/mol
reaction energy: 78 ± 2 kJ/mol

reactant: CC(=O)N(C)CF
product: C=NCF.CC=O
barrier: 386 ± 2 kJ/mol
reaction energy: 160 ± 2 kJ/mol

reactant: CC(=O)N(C)CF
product: C=NC(C)=O.CF
barrier: 405 ± 2 kJ/mol
reaction energy: 134 ± 2 kJ/mol

reactant: CC(=O)N(C)CF
product: C=NCF.C[C]O
barrier: 429 ± 2 kJ/mol
reaction energy: 373 ± 2 kJ/mol

reactant: CC(=O)N(C)C[SiH3]
product: CC1O[SiH2]CN1C
barrier: 195 ± 2 kJ/mol
reaction energy: -65 ± 2 kJ/mol

reactant: CC(=O)N(C)C[SiH3]
product: C=C(O)N(C)C[SiH3]
barrier: 281 ± 2 kJ/mol
reaction energy: 115 ± 2 kJ/mol

reactant: CC(=O)N(C)C[SiH3]
product: C=C([O-])[NH+](C)C[SiH3]
barrier: 319 ± 2 kJ/mol
reaction energy: 170 ± 2 kJ/mol

reactant: CC(=O)N(C)C[SiH3]
product: C/N=C(/C)O.C=[SiH2]
barrier: 342 ± 2 kJ/mol
reaction energy: 209 ± 2 kJ/mol

reactant: C=COC.NC(=O)CS(=O)(=O)Cl
product: COC(C)OS(=O)(Cl)=CC(N)=O
barrier: 140 ± 4 kJ/mol
reaction energy: 75 ± 4 kJ/mol

reactant: C=COC.NC(=O)CS(=O)(=O)Cl
product: COC(C)OC(=N)CS(=O)(=O)Cl
barrier: 159 ± 4 kJ/mol
reaction energy: -28 ± 4 kJ/mol

reactant: C=COC.NC(=O)CS(=O)(=O)Cl
product: COCCO/C(N)=C/S(=O)(=O)Cl
barrier: 211 ± 4 kJ/mol
reaction energy: 12 ± 4 kJ/mol

reactant: C=COC.NC(=O)CS(=O)(=O)Cl
product: COCCNC(=O)CS(=O)(=O)Cl
barrier: 309 ± 4 kJ/mol
reaction energy: -66 ± 4 kJ/mol

reactant: COC(=O)CS(=O)(=O)Cl.[SiH4]
product: COC(CS(=O)(=O)Cl)O[SiH3]
barrier: 172 ± 3 kJ/mol
reaction energy: -112 ± 3 kJ/mol

reactant: COC(=O)CS(=O)(=O)Cl.[SiH4]
product: COC(=O)C[SH](=O)(Cl)O[SiH3]
barrier: 192 ± 3 kJ/mol
reaction energy: 63 ± 3 kJ/mol

reactant: COC(=O)CS(=O)(=O)Cl.[SiH4]
product: COC(=O)CS(=O)(O)([SiH3])Cl
barrier: 313 ± 3 kJ/mol
reaction energy: 174 ± 3 kJ/mol

reactant: CN(CC(F)F)C(=O)CC(N)=O
product: CN(CC(F)F)C(=O)CC(=N)O
barrier: 208 ± 4 kJ/mol
reaction energy: 56 ± 4 kJ/mol

reactant: CN(CC(F)F)C(=O)CC(N)=O
product: CN(CC(F)F)C(=O)/C=C(\N)O
barrier: 237 ± 4 kJ/mol
reaction energy: 50 ± 4 kJ/mol

reactant: CN(CC(F)F)C(=O)CC(N)=O
product: CN(CC(F)F)C(=O)/C=C(\[NH3+])[O-]
barrier: 294 ± 4 kJ/mol
reaction energy: 96 ± 4 kJ/mol

reactant: CN(CC(F)F)C(=O)CC(N)=O
product: C[NH+](CC(F)F)C(=O)/C=C(\N)[O-]
barrier: 297 ± 4 kJ/mol
reaction energy: 139 ± 4 kJ/mol

reactant: CN(CC(F)F)C(=O)CC(N)=O
product: CN(/C=C/F)C(=O)CC(N)=O.F
barrier: 307 ± 4 kJ/mol
reaction energy: 92 ± 4 kJ/mol

reactant: CN(CC(F)F)C(=O)CC(N)=O
product: CC(=O)N(C)CC(F)F.N=C=O
barrier: 368 ± 4 kJ/mol
reaction energy: 68 ± 4 kJ/mol

reactant: C1NC2[SiH2]N2O1
product: C1=N[SiH2]OCN1
barrier: 107 ± 9 kJ/mol
reaction energy: -449 ± 2 kJ/mol

reactant: C1NC2[SiH2]N2O1
product: [SiH2-][N+]1=CNCO1
barrier: 176 ± 9 kJ/mol
reaction energy: 11 ± 2 kJ/mol

reactant: C1NC2[SiH2]N2O1
product: C1=NCON[SiH2]1
barrier: 265 ± 2 kJ/mol
reaction energy: -128 ± 2 kJ/mol

reactant: C#N.C=CCCS(=O)(=O)Cl
product: N=CC/C=C/CS(=O)(=O)Cl
barrier: 154 ± 3 kJ/mol
reaction energy: -37 ± 3 kJ/mol

reactant: C#N.C=CCCS(=O)(=O)Cl
product: C=NC/C=C/CS(=O)(=O)Cl
barrier: 189 ± 3 kJ/mol
reaction energy: -8 ± 3 kJ/mol

reactant: C#N.C=CCCS(=O)(=O)Cl
product: C=CCC=S(=O)(Cl)OC=N
barrier: 234 ± 3 kJ/mol
reaction energy: 185 ± 3 kJ/mol

reactant: C#N.C=CCCS(=O)(=O)Cl
product: C=CC(C=N)CS(=O)(=O)Cl
barrier: 377 ± 3 kJ/mol
reaction energy: -24 ± 3 kJ/mol

reactant: CC(=O)OCS(=O)(=O)Cl.[SiH4]
product: CC(=O)OC[SH](=O)(Cl)O[SiH3]
barrier: 183 ± 3 kJ/mol
reaction energy: 64 ± 3 kJ/mol

reactant: CC(=O)OCS(=O)(=O)Cl.[SiH4]
product: CC=O.O=S(=O)(Cl)CO[SiH3]
barrier: 196 ± 3 kJ/mol
reaction energy: -47 ± 3 kJ/mol

reactant: CC(=O)OCS(=O)(=O)Cl.[SiH4]
product: CC(=O)OC[SH](=O)=O.[SiH3]Cl
barrier: 230 ± 3 kJ/mol
reaction energy: -111 ± 3 kJ/mol

reactant: CC(=O)OCS(=O)(=O)Cl.[SiH4]
product: CC(=O)OCS(=O)(O)([SiH3])Cl
barrier: 310 ± 3 kJ/mol
reaction energy: 174 ± 3 kJ/mol

reactant: CC(=O)OCS(=O)(=O)Cl.[SiH4]
product: CC(=O)OCS(=O)O.[SiH3]Cl
barrier: 323 ± 3 kJ/mol
reaction energy: -127 ± 3 kJ/mol

reactant: CC(=O)OCC(=O)N(C)C[N+](=O)[O-]
product: C=NC.CC(=O)OCC(=O)ON=O
barrier: 186 ± 4 kJ/mol
reaction energy: 110 ± 4 kJ/mol

reactant: CC(=O)OCC(=O)N(C)C[N+](=O)[O-]
product: CC(=O)OCC(=O)N(C)CON=O
barrier: 211 ± 4 kJ/mol
reaction energy: 4 ± 4 kJ/mol

reactant: CC(=O)OCC(=O)N(C)C[N+](=O)[O-]
product: C=[N+](C)/C([O-])=C\OC(C)=O.O=NO
barrier: 265 ± 4 kJ/mol
reaction energy: 256 ± 4 kJ/mol

reactant: CC(=O)OCC(=O)N(C)C[N+](=O)[O-]
product: C=NC(=O)COC(C)=O.CON=O
barrier: 374 ± 4 kJ/mol
reaction energy: 124 ± 4 kJ/mol